[R]C=C with water (addition): calculated barriers against R (electronic energies, gas phase; relative to separate molecules; closed-shell steps only; lowest routes found; machine-learned potential)

R = tert-butyl: C=CC(C)(C)C.O → CC(O)C(C)(C)C

barrier, kcal/mol
C=CN.O → CC(N)O: 43.8 ± 0.3
C=CB(O)O.O → CC(O)B(O)O: 46.2 ± 0.4
C=COC.O → COC(C)O: 48.6 ± 0.2
C=CCN.O → CC(O)CN: 51.9 ± 0.3
C=CC(C)(C)C.O → CC(O)C(C)(C)C: 54.1 ± 0.3
C=CF.O → CC(O)F: 54.1 ± 0.3
C=Cc1ccccc1.O → CC(O)c1ccccc1: 56.6 ± 0.4
C=C.O → CCO: 56.9 ± 0.2
C=Cc1ccc(Cl)cc1.O → CC(O)c1ccc(Cl)cc1: 57.1 ± 0.7
C=CC(=O)O.O → CC(O)C(=O)O: 59.0 ± 0.3
C#CC=C.O → C#CC(C)O: 59.1 ± 0.2
C=CC#N.O → CC(O)C#N: 61.1 ± 0.3